Computed reactions, easiest found (gas phase, electronic energies; reactants and products apart; closed-shell steps only)

**CC(C)C/C=C/S**
- CC(C)CC1CS1: barrier 225 ± 9 kJ/mol   energy change -17 ± 2 kJ/mol
- CC(C)CCC=S: barrier 244 ± 2 kJ/mol   energy change -5 ± 2 kJ/mol  ([1,3] hydrogen shift)
- C=CC.C=CCS: barrier 260 ± 2 kJ/mol   energy change 107 ± 2 kJ/mol  (loss of propene)


**O/N=C1/CCN[SiH2]C1**
- C[SiH2]NCCC#[N+][O-]: barrier 311 ± 2 kJ/mol   energy change 115 ± 2 kJ/mol
- C=C(CCN[SiH3])N=O: barrier 341 ± 3 kJ/mol   energy change 186 ± 9 kJ/mol
- C/C(CCN=[SiH2])=N\O: barrier 386 ± 2 kJ/mol   energy change 192 ± 2 kJ/mol


**CC[C@H]1C(N)=NC=N[C@@H]1F**
- CC[C@@H]1C=NC=N[C@@]1(N)F: barrier 144 ± 3 kJ/mol   energy change 36 ± 3 kJ/mol  ([1,5] shift of a group)
- CCc1cncnc1N.F: barrier 182 ± 3 kJ/mol   energy change -48 ± 3 kJ/mol  (loss of hydrogen fluoride)
- CC[C@H]1C(=N)NC=N[C@@H]1F: barrier 187 ± 3 kJ/mol   energy change -6 ± 3 kJ/mol  ([1,3] hydrogen shift)
- CC[C@@H]1C(F)=NC=N[C@H]1N: barrier 200 ± 3 kJ/mol   energy change 40 ± 3 kJ/mol  ([1,5] hydrogen shift)
- CCN1C=NC(N)=CC1F: barrier 309 ± 3 kJ/mol   energy change 6 ± 3 kJ/mol  ([1,5] shift of a group)
- CC[C@]12[C@@H](N)N=CN1[C@@H]2F: barrier 314 ± 3 kJ/mol   energy change 128 ± 3 kJ/mol
- CC[C@H]1C(N)=N[C]N[C@@H]1F: barrier 353 ± 3 kJ/mol   energy change 173 ± 3 kJ/mol  ([1,2] hydrogen shift)
- CCCC(F)/N=C\N=C=N: barrier 398 ± 3 kJ/mol   energy change 98 ± 3 kJ/mol


**CC/C(=C\[Si](C)(C)O)SC**
- CCC#C[Si](C)(C)O.CS: barrier 315 ± 3 kJ/mol   energy change 120 ± 3 kJ/mol  (loss of methanethiol)


**CC1=CC=C=C1C=C=S**
- CC1=CC=C=C=CC1=S: barrier 183 ± 9 kJ/mol   energy change -121 ± 9 kJ/mol  ([1,3] shift of a group)
- CC1(C=C=S)C#CC=C1: barrier 224 ± 9 kJ/mol   energy change 112 ± 9 kJ/mol  ([1,5] shift of a group)
- CC1=C(C=C=S)C=C=C1: barrier 241 ± 9 kJ/mol   energy change 8 ± 9 kJ/mol  ([1,5] hydrogen shift)
- C[C@]12C3=C=C[C@H]1C(=S)[C@@H]32: barrier 249 ± 9 kJ/mol   energy change 155 ± 9 kJ/mol
- C=C1C=CC=C1C=C=S: barrier 282 ± 9 kJ/mol   energy change -263 ± 9 kJ/mol  ([1,5] hydrogen shift)


**CC#C[C@](C)(O)[C@@H]1CN1**
- [CH2-]/[NH+]=C/C(C)(O)C#CC: barrier 217 ± 3 kJ/mol   energy change 102 ± 3 kJ/mol  (ring opening)


**C#CC(=O)CF.C=CCC(=S)S**
- C=CCC(=S)S/C=C/C(=O)CF: barrier 78 ± 4 kJ/mol   energy change -177 ± 4 kJ/mol  (addition)
- C=CCC1(S)OC(CF)=C=CS1: barrier 78 ± 4 kJ/mol   energy change 1 ± 4 kJ/mol  ([4+2] cycloaddition)
- C=C/C=C(\S)S/C=C/C(=O)CF: barrier 100 ± 4 kJ/mol   energy change -173 ± 4 kJ/mol  (addition)
- C=C(C/C=C/C(=S)S)C(=O)CF: barrier 110 ± 4 kJ/mol   energy change -195 ± 4 kJ/mol  (addition)
- C=C/C=C(\S)SC(=C)C(=O)CF: barrier 111 ± 4 kJ/mol   energy change -157 ± 4 kJ/mol  (addition)
- C=CCC(=S)SC=C=C(O)CF: barrier 127 ± 4 kJ/mol   energy change -79 ± 4 kJ/mol  (addition)
- FCC1=C=CC(CC(=S)S)CO1: barrier 133 ± 4 kJ/mol   energy change -22 ± 4 kJ/mol  ([4+2] cycloaddition)


**C=C1CC[C@](C)(N)[C@@]1(C)OC**
- C=C1CCC(=C)C1(C)OC.N: barrier 319 ± 3 kJ/mol   energy change 80 ± 3 kJ/mol  (loss of ammonia)
- C=C1CC=C(C)C1(C)OC.N: barrier 323 ± 3 kJ/mol   energy change 61 ± 3 kJ/mol  (loss of ammonia)
- CO[C@]1(C)[C@]2(C)CC[C@@]1(C)N2: barrier 348 ± 3 kJ/mol   energy change 32 ± 3 kJ/mol
- C=C(CCC(C)=N)C(C)OC: barrier 406 ± 3 kJ/mol   energy change 44 ± 3 kJ/mol
- C=C(CC)C(C)(OC)C(C)=N: barrier 407 ± 3 kJ/mol   energy change 46 ± 3 kJ/mol


**CO[C@H]1O[C@@H](N)[C@@H]1OC**
- CO/C=C/N.COC=O: barrier 162 ± 3 kJ/mol   energy change -3 ± 3 kJ/mol  (retro-[2+2] cycloaddition)


**NOC1CC=C(F)OC1=S**
- NOC1=C(S)OC(F)=CC1: barrier 202 ± 3 kJ/mol   energy change 39 ± 3 kJ/mol
- NOC(C#[S+])C/C=C(\[O-])F: barrier 236 ± 9 kJ/mol   energy change 192 ± 9 kJ/mol  (ring opening)
- NOC(=C=S)CCC(=O)F: barrier 265 ± 3 kJ/mol   energy change 6 ± 3 kJ/mol
- NOC(C=S)/C=C\C(=O)F: barrier 275 ± 3 kJ/mol   energy change -12 ± 3 kJ/mol
- Fc1cccc(=S)o1.NO: barrier 275 ± 3 kJ/mol   energy change 8 ± 3 kJ/mol


**CBC1(CF)CN1**
- C=[NH+]/C(=[BH-]\C)CF: barrier 178 ± 2 kJ/mol   energy change 2 ± 2 kJ/mol  (ring opening)
- C=[BH-]C1(CF)C[NH2+]1: barrier 187 ± 2 kJ/mol   energy change 132 ± 2 kJ/mol  ([1,4] hydrogen shift)
- C[BH2-][N+]1=C(CF)C1: barrier 241 ± 2 kJ/mol   energy change 107 ± 2 kJ/mol
- CB1NC1(C)CF: barrier 310 ± 9 kJ/mol   energy change -102 ± 2 kJ/mol


**C[C@H]1OC(CBr)=C[C@@H](F)N1C**
- C/C=N\C.O=C(/C=C/F)CBr: barrier 148 ± 3 kJ/mol   energy change 131 ± 3 kJ/mol  (retro-[4+2] cycloaddition)
- Br.C=C1C=C(F)N(C)C(C)O1: barrier 258 ± 3 kJ/mol   energy change 80 ± 3 kJ/mol  (loss of hydrogen bromide)
- C[C@@H](O)N(C)[C@H](F)C=C=CBr: barrier 349 ± 3 kJ/mol   energy change 137 ± 3 kJ/mol